Computed reactant, transition state and product (gas phase, electronic energies; from a machine-learned potential, ±0.4 kcal/mol)

O=C(O)CCC(=O)/C=C\O → O=C/C=C(\O)CCC(=O)O ([1,5] hydrogen shift)

Start (Å)
C 0.88 0.83 -0.23
C -0.32 0.40 0.57
O -1.37 0.10 -0.01
C -0.22 0.38 2.01
C -1.28 0.02 2.77
O -2.46 -0.32 2.29
C 0.75 0.48 -1.70
C 0.75 -1.01 -1.91
O 1.10 -1.82 -1.09
O 0.35 -1.34 -3.15
H 1.00 1.91 -0.11
H 1.77 0.36 0.20
H 0.71 0.63 2.49
H -1.23 -0.01 3.85
H -2.38 -0.26 1.30
H 1.58 0.89 -2.27
H -0.17 0.88 -2.13
H 0.39 -2.31 -3.20

Saddle point (Å), 4.8 kcal/mol above the start
C 0.88 0.84 -0.23
C -0.26 0.42 0.65
O -1.37 0.11 0.09
C -0.14 0.38 2.04
C -1.28 0.01 2.76
O -2.38 -0.29 2.18
C 0.67 0.46 -1.68
C 0.68 -1.03 -1.87
O 1.04 -1.84 -1.05
O 0.26 -1.38 -3.10
H 0.98 1.92 -0.14
H 1.80 0.40 0.16
H 0.78 0.62 2.54
H -1.27 -0.04 3.85
H -2.06 -0.14 1.00
H 1.47 0.87 -2.30
H -0.27 0.85 -2.07
H 0.30 -2.34 -3.15

Product (Å), 1.8 kcal/mol from the start
C 0.72 1.03 -0.28
C -0.40 0.62 0.61
O -1.60 0.83 0.09
C -0.24 0.11 1.86
C -1.38 -0.22 2.66
O -2.55 -0.07 2.28
C 0.64 0.39 -1.66
C 0.94 -1.08 -1.64
O 1.31 -1.70 -0.67
O 0.77 -1.64 -2.85
H 0.67 2.11 -0.40
H 1.67 0.78 0.19
H 0.75 -0.07 2.24
H -1.20 -0.64 3.66
H -2.26 0.54 0.77
H 1.35 0.86 -2.35
H -0.35 0.53 -2.10
H 0.99 -2.58 -2.75

Changing bonds at start, saddle and product (Å; atoms numbered as listed): O6-H15 0.99, 1.23, 1.65; O3-H15 1.69, 1.17, 0.99